[R]CC(=O)F with methanethiolate (hydrogen transfer between molecules): computed barriers against R (gas phase, electronic energies; relative to the pair in contact; products in contact; lowest routes found; from a machine-learned potential)

R = cyclopropyl: C[S-].O=C(F)CC1CC1 → CS.[O-]/C(F)=C\C1CC1

| R | barrier (kcal/mol) | reaction energy (kcal/mol) |
|---|---|---|
| ethynyl | 2.6 ± 0.6 | -7.6 ± 0.6 |
| H | 6.8 ± 0.4 | 4.6 ± 0.4 |
| trimethylsilyl | 7.2 ± 0.7 | 2.6 ± 0.7 |
| phenoxy | 7.4 ± 0.9 | 2.6 ± 0.9 |
| cyclopropyl | 9.5 ± 0.7 | 6.8 ± 0.7 |
| propargyl | 10.3 ± 0.7 | 9.4 ± 0.6 |
| methyl | 10.8 ± 0.5 | 9.4 ± 0.5 |
| methoxymethyl | 12.1 ± 0.6 | 3.7 ± 0.6 |
| 2-oxopropyl | 13.1 ± 0.7 | 10.9 ± 0.7 |